Calculated reactions, lowest barriers found (gas phase, no zero-point energy; products apart; closed-shell steps only; ±0.6 kcal/mol)

Start: BrCC1NCS1
1. [S-]C/[NH+]=C\CBr; barrier 30.0 kcal/mol   reaction energy 22.7 kcal/mol  (ring opening)
2. [S-]C/[NH+]=C/CBr; barrier 30.8 kcal/mol   reaction energy 21.9 kcal/mol  (ring opening)
3. C=[NH+]C([S-])CBr; barrier 34.7 kcal/mol   reaction energy 17.0 kcal/mol  (ring opening)
4. BrC1CNCS1; barrier 50.5 kcal/mol   reaction energy -16.2 kcal/mol

* * *

Start: CSCCC(O)(CO)[SiH](C)C
1. CSCCC(CO)[Si](C)(C)O; barrier 60.2 kcal/mol   reaction energy -45.8 kcal/mol
2. C=O.CSCCC(O)[SiH](C)C; barrier 99.4 kcal/mol   reaction energy 23.4 kcal/mol  (loss of formaldehyde)

* * *

Start: C=C(C=N)/N=C/C=O
1. C=C1C=[NH+]C(C=O)[N-]1; barrier 26.0 kcal/mol   reaction energy 18.9 kcal/mol  (ring closure (ring of 5))
2. N=CC1=NC(C=O)C1; barrier 39.1 kcal/mol   reaction energy 5.9 kcal/mol  (ring closure (ring of 4))
3. C=C=NCC=O.[C-]#[NH+]; barrier 66.6 kcal/mol   reaction energy 36.0 kcal/mol

* * *

Start: C=CB(N(C)O)C(C)(C)C
1. C[N+](=O)[B-]1(C(C)(C)C)CC1; barrier 51.7 kcal/mol   reaction energy 25.0 kcal/mol
2. C=C(C)C.C=CBN(C)O; barrier 56.4 kcal/mol   reaction energy 23.3 kcal/mol
3. C=CB(N=C)C(C)(C)C.O; barrier 63.3 kcal/mol   reaction energy -19.9 kcal/mol  (loss of water)